Calculated reaction energies (electronic energies, gas phase; relative to separate molecules; machine-learned potential, ±0.03 eV)

product, reaction energy (eV)

CC(C)=C(C)C1=CCN1
C=CC(=N)C(C)=C(C)C	-0.72

C/C=N/OCBr.C1=NC=C2CC12
CCN(OCBr)[C@H]1N=C[C@H]2C=C21	0.22